[R]CN=C=N with hydrogen fluoride (addition): computed barriers against R (gas phase, no zero-point energy; relative to separate molecules; lowest routes found; ±0.5 kcal/mol)

R = chloro: F.N=C=NCCl → N=C(F)NCCl

barrier, kcal/mol
CC(C)CN=C=N.F → CC(C)CNC(=N)F: 28.1
CCN=C=N.F → CCNC(=N)F: 28.5
CN=C=N.F → CNC(=N)F: 28.7
C=CCCN=C=N.F → C=CCCNC(=N)F: 29.3
COC(=O)CN=C=N.F → COC(=O)CNC(=N)F: 30.4
F.N=C=NCO → N=C(F)NCO: 30.5
F.N=C=NCCCl → N=C(F)NCCCl: 30.9
F.N=C=NCCl → N=C(F)NCCl: 31.1
C#CCN=C=N.F → C#CCNC(=N)F: 31.3
F.N=C=NCBr → N=C(F)NCBr: 31.9
CS(=O)CN=C=N.F → CS(=O)CNC(=N)F: 32.7
F.N=C=NCC(N)=O → N=C(F)NCC(N)=O: 34.3